ClC1CO1 with 10 partners: lowest computed barriers found (electronic energies, gas phase; reactants and products apart; closed-shell steps only; machine-learned potential)

| partner | products | barrier (kJ/mol) | reaction energy (kJ/mol) |
|---|---|---|---|
| vinyl alcohol | Cl.O=CCCC=O | 95 ± 2 | -165 ± 2 |
| water | OCC(O)Cl | 215 ± 2 | -123 ± 1 |
| dimethylborane | C1CO1.CB(C)Cl | 173 ± 2 | -158 ± 2 |
| 1,3-butadiene | C=CCCCC(=O)Cl | 125 ± 2 | -236 ± 2 |
| hydrogen cyanide | N#CC(Cl)CO | 243 ± 2 | -157 ± 2 |
| hydroxyborane | OBOCCCl | 162 ± 2 | -325 ± 2 |
| nitrone | CN(CCl)OCC=O | 161 ± 3 | -138 ± 2 |
| formic acid | O[C@H]1OC[C@H](Cl)O1 | 237 ± 2 | -103 ± 2 |
| cyclopentadiene | Cl[C@]1([C@@H]2C=CCC2)CO1 | 206 ± 3 | -101 ± 3 |
| 1-methoxybutadiene | C/C=C\[C@H](OC)[C@H]1O[C@H]1Cl | 221 ± 3 | -80 ± 3 |